Loss of ketene: 6 computed examples (gas phase, no zero-point energy; products apart; closed-shell steps only; from a machine-learned potential)

reaction energy in kcal/mol
- C#COC(CC)CC=C → C=C=O.C=CC/C=C\C: -13.8 ± 0.4
- C=C(C)N(N)C(=C)O → C=C(C)NN.C=C=O: +15.7 ± 0.6
- CC(=O)N=C=C=C=C1CO1 → C=C=O.N#CC=C=C1CO1: -1.7 ± 0.7
- CC(=O)C1CCC(=O)C1 → C=C=O.O=C1CCCC1: +28.6 ± 0.4
- CCC(O)CC(C)=O → C=C=O.CCC(C)O: +30.6 ± 0.3
- CC(=O)CC(O)N(C)C → C=C=O.CC(O)N(C)C: +28.3 ± 0.6